Calculated barriers (gas phase, no zero-point energy; closed-shell steps only; machine-learned potential)

Start: C[C@H]1C[C@H](C)C(=C=O)N=N1
→ CC1=NN2C(=O)[C@@H]2[C@@H](C)C1: activation energy 236 ± 3 kJ/mol
→ C=CCC(C)C(=C=O)N=N: activation energy 253 ± 3 kJ/mol
→ CC(=O)C1=NN=CCC1C: activation energy 329 ± 9 kJ/mol